Ring closure (ring of 6), calculated barrier (gas phase, electronic energies; from a machine-learned potential)

(barrier; kJ/mol)
- CC#C/N=C(/C)C=C=O → CC1=C=NC(C)=CC1=O: 15 ± 3
- C/C=C(C)\C=C1/C(=S)SC1N → CC1=CC2=C(S[C@@H]1C)S[C@H]2N: 73 ± 3
- C=C/C(C)=C\C(C)=O → CC1=CCOC(C)=C1: 96 ± 1
- C#CN=C=C=S → C1=CSC#CN=1: 185 ± 9
- C=CC=C=C(N)O → OC1=[C-]C=CC[NH2+]1: 226 ± 2